Calculated reactions, lowest barriers found (gas phase, no zero-point energy; closed-shell steps only; ±0.6 kcal/mol)

**Cc1cccc(C#N)c1**

| product | barrier (kcal/mol) | reaction energy (kcal/mol) | kind |
|---|---|---|---|
| C=C1C=CCC(C#N)=C1 | 98.7 | +27.1 | [1,5] hydrogen shift |